Computed activation energies (gas phase, electronic energies; relative to the pair in contact; closed-shell steps only; machine-learned potential)

[F-].c1cc(C2CS2)ccn1
- FCC([S-])c1ccncc1: barrier 4.6 ± 0.7 kcal/mol
- FC(C[S-])c1ccncc1: barrier 9.2 ± 0.7 kcal/mol
- F.[S-]/C=C/c1ccncc1: barrier 27.6 ± 2.1 kcal/mol
N#CCC1CS1.[F-]
- F.N#C[CH-]C1CS1: barrier 3.7 ± 0.5 kcal/mol  (hydrogen transfer between molecules)
- N#CCC(F)C[S-]: barrier 9.6 ± 0.5 kcal/mol
- C=CCC#N.F[S-]: barrier 22.8 ± 0.6 kcal/mol
- C=C([S-])CC#N.F: barrier 31.3 ± 0.5 kcal/mol
- F.N#CC/C=C/[S-]: barrier 33.3 ± 0.5 kcal/mol
CC#[O+].FC(F)C1CS1
- CC(=O)F.FC1C2C[S+]12: barrier 15.2 ± 0.6 kcal/mol
- CC1=[O+]CSC1C(F)F: barrier 52.9 ± 0.7 kcal/mol
- CC1=[O+]SCC1C(F)F: barrier 57.1 ± 0.7 kcal/mol
C=[O+]C.Fc1ccc(C2CS2)cc1
- C=[S+]Cc1ccc(F)cc1.[CH]OC: barrier 85.7 ± 0.9 kcal/mol
ClCC1CS1.[O-]O
- C=C1CS1.OO.[Cl-]: barrier 4.2 ± 0.5 kcal/mol  (loss of chloride)
- OOC(C[S-])CCl: barrier 7.2 ± 0.5 kcal/mol
- Cl[CH-]C1CS1.OO: barrier 7.9 ± 0.5 kcal/mol  (hydrogen transfer between molecules)
- C=CCCl.OO[S-]: barrier 8.2 ± 0.5 kcal/mol
- C=CCSOO.[Cl-]: barrier 28.5 ± 0.6 kcal/mol
C=CC1CS1.[C-]#N
- C=CC([S-])CC#N: barrier 10.1 ± 0.5 kcal/mol
- C=CC(C#N)C[S-]: barrier 11.8 ± 0.5 kcal/mol
- N#CC/C=C/C[S-]: barrier 19.1 ± 0.5 kcal/mol
- N#CC/C=C\C[S-]: barrier 19.9 ± 0.5 kcal/mol
- C#N.C=C=CC[S-]: barrier 26.3 ± 0.5 kcal/mol
- [CH2-][C@@H](C#N)[C@H]1CS1: barrier 30.5 ± 0.5 kcal/mol  (addition)
C[O-].Clc1ccc(C2CS2)cc1
- COCC([S-])c1ccc(Cl)cc1: barrier 3.5 ± 0.8 kcal/mol
- COC(C[S-])c1ccc(Cl)cc1: barrier 6.8 ± 0.8 kcal/mol
- CO.Clc1ccc(C2[CH-]S2)cc1: barrier 8.3 ± 0.8 kcal/mol  (hydrogen transfer between molecules)
- CO.Clc1[c-]cc(C2CS2)cc1: barrier 12.1 ± 0.8 kcal/mol  (hydrogen transfer between molecules)
C[O-].N#Cc1ccc(C2CS2)cc1
- COCC([S-])c1ccc(C#N)cc1: barrier 4.3 ± 0.9 kcal/mol
- CO.N#Cc1ccc(C2[CH-]S2)cc1: barrier 5.6 ± 0.9 kcal/mol  (hydrogen transfer between molecules)
COC(=O)C1CS1.[Br-]
- C=C(S)C(=O)OC.[Br-]: barrier 52.9 ± 2.1 kcal/mol
FC(F)C1CS1.[F-]
- FCC([S-])C(F)F: barrier 11.3 ± 0.5 kcal/mol
- FC(F)C(F)C[S-]: barrier 11.9 ± 0.5 kcal/mol
- C=C([S-])C(F)F.F: barrier 29.9 ± 0.5 kcal/mol
- F.FC(F)/C=C\[S-]: barrier 32.4 ± 0.5 kcal/mol
- FCS[CH-]C(F)F: barrier 41.5 ± 0.5 kcal/mol
ClC1CS1.[Br-]
- [S-]C(Cl)CBr: barrier 11.7 ± 0.3 kcal/mol
- BrC1CS1.[Cl-]: barrier 31.0 ± 0.4 kcal/mol  (substitution at carbon)
- S/C=C/Cl.[Br-]: barrier 47.4 ± 2.0 kcal/mol
CC1CS1.C[S-]
- CSCC(C)[S-]: barrier 5.3 ± 0.4 kcal/mol
- CSC(C)C[S-]: barrier 8.2 ± 0.4 kcal/mol